Calculated reaction path (gas phase, no zero-point energy; ±0.4 kcal/mol)

CNC1=CS1 → C[NH+]=C=C[S-] (ring opening)

Start (Å)
C -1.500 -0.111 0.211
N -0.323 -0.001 -0.639
C 0.892 0.105 -0.060
C 2.175 0.001 -0.068
S 1.496 0.872 1.450
H -1.419 0.623 1.007
H -2.383 0.113 -0.381
H -1.606 -1.101 0.656
H -0.333 -0.575 -1.466
H 3.129 -0.186 -0.509

Saddle point (Å), 3.5 kcal/mol above the start
C -1.435 0.355 -0.053
N -0.357 -0.448 -0.631
C 0.857 -0.286 -0.137
C 2.072 -0.001 0.141
S 1.749 -0.531 1.809
H -1.170 1.405 -0.135
H -2.345 0.170 -0.618
H -1.586 0.107 0.998
H -0.605 -1.409 -0.822
H 2.950 0.382 -0.352

Product (Å), -5.6 kcal/mol from the start
C -1.228 0.323 0.001
N -0.359 -0.664 -0.649
C 0.917 -0.768 -0.502
C 1.719 0.031 0.314
S 1.817 -0.221 1.944
H -0.734 1.290 -0.007
H -2.167 0.379 -0.542
H -1.410 0.029 1.032
H -0.825 -1.372 -1.195
H 2.397 0.715 -0.196

Changing bonds at start, saddle and product (Å; atoms numbered as listed): C3–S5 1.80, 2.15, 2.66